Isomers by computed energy, kcal/mol (electronic energies, gas phase; best shapes found; ±0.8 kcal/mol)

C[C@@H]1CCC(C)(C)[C@]1(Br)C#N < CC1(C)CC[C@H]2CN[C][C@]21Br < C[C@@H]1C[C@@H]2N[C][C@@]1(Br)C2(C)C < C=C(C)CCC(C)C(Br)=C=N < C=CCCC(C)(C)C(Br)=C=N
0, 34, 43, 44, 46